Calculated reactions, lowest barriers found (gas phase, electronic energies; products apart; closed-shell steps only)

{"reactant": "C#CC1(O)COCCC(=C)S1", "reactions_kcal_mol": [{"product": "OC1=C=CCC(=S)CCOC1", "barrier": 21.2, "reaction_energy": -8.4, "error": 0.8, "type": "[3,3] sigmatropic shift"}, {"product": "C#CC(=O)COCCC(C)=S", "barrier": 29.7, "reaction_energy": 0.1, "error": 0.8}, {"product": "C#CC(=O)COCCC(=C)S", "barrier": 45.6, "reaction_energy": 5.0, "error": 0.8}, {"product": "C#C/C(O)=C/OCCC(=C)S", "barrier": 53.2, "reaction_energy": 8.8, "error": 2.2}, {"product": "C#CC(O)(S)COCC=C=C", "barrier": 86.6, "reaction_energy": 28.8, "error": 0.8}]}

---

{"reactant": "CC(C)(C)[N+]#CCC=O", "reactions_kcal_mol": [{"product": "CC(C)(C)N=C=CC=[OH+]", "barrier": 56.4, "reaction_energy": -5.0, "error": 0.6, "type": "[1,3] hydrogen shift"}, {"product": "CC(C)=[N+]=C(C)CC=O", "barrier": 82.5, "reaction_energy": -8.7, "error": 0.6, "type": "[1,3] shift of a group"}]}

---

{"reactant": "O=C=C=C1N=CCCC1=C=O", "reactions_kcal_mol": [{"product": "O=C=C1C(=O)C2=C1N=CCC2", "barrier": 9.3, "reaction_energy": -1.5, "error": 0.8, "type": "ring closure (ring of 4)"}, {"product": "O=c1oc#cc2c1CCC=N2", "barrier": 35.7, "reaction_energy": 33.8, "error": 0.8, "type": "ring closure (ring of 6)"}, {"product": "O=C=CC1=NC=CCC1=C=O", "barrier": 69.1, "reaction_energy": -14.7, "error": 0.8, "type": "[1,5] hydrogen shift"}, {"product": "O=C=CC1=N[C@@H]2C[C@@H]2C1=C=O", "barrier": 88.1, "reaction_energy": -4.0, "error": 2.2}]}

---

{"reactant": "N#CC(N)CCO", "reactions_kcal_mol": [{"product": "N=CCCO.[C-]#[NH+]", "barrier": 55.9, "reaction_energy": 36.8, "error": 0.5}, {"product": "N=C1OCCC1N", "barrier": 63.7, "reaction_energy": -5.3, "error": 0.5}, {"product": "N.N#C/C=C/CO", "barrier": 71.2, "reaction_energy": 14.8, "error": 0.5, "type": "loss of ammonia"}, {"product": "C=CC(N)C#N.O", "barrier": 73.0, "reaction_energy": 13.8, "error": 0.5, "type": "loss of water"}, {"product": "C=CO.N=C=CN", "barrier": 73.7, "reaction_energy": 51.3, "error": 0.5}, {"product": "C=O.CC(N)C#N", "barrier": 99.7, "reaction_energy": 18.9, "error": 0.5, "type": "loss of formaldehyde"}, {"product": "CCO.N#CC=N", "barrier": 112.3, "reaction_energy": 24.6, "error": 0.5, "type": "loss of ethanol"}]}

---

{"reactant": "O[C@@]1(Cl)C[C@H]2C[C@]21F", "reactions_kcal_mol": [{"product": "Cl.O=C1C[C@H]2C[C@@]12F", "barrier": 35.7, "reaction_energy": 7.2, "error": 0.6, "type": "loss of hydrogen chloride"}, {"product": "C=CC/C(F)=C(/O)Cl", "barrier": 52.9, "reaction_energy": -7.7, "error": 0.6}, {"product": "O=C(Cl)C[C@H]1C[C@@H]1F", "barrier": 74.3, "reaction_energy": -20.6, "error": 0.6}, {"product": "C[C@H]1C[C@@]1(F)C(=O)Cl", "barrier": 76.5, "reaction_energy": -21.6, "error": 0.6}]}

---

{"reactant": "C=C[C@@H](C)[SiH2][C@H](C)O", "reactions_kcal_mol": [{"product": "C[C@@H]1O[C@H](C)[C@@H](C)[SiH2]1", "barrier": 53.4, "reaction_energy": -13.0, "error": 0.6}, {"product": "C=C[C@@H](C)[Si@@H](O)CC", "barrier": 55.3, "reaction_energy": -47.1, "error": 0.6}, {"product": "C=C[SiH2]C(C)C=C.O", "barrier": 65.9, "reaction_energy": 8.6, "error": 0.6, "type": "loss of water"}, {"product": "C=CC(C)/[SiH]=C/C.O", "barrier": 68.0, "reaction_energy": 27.3, "error": 0.6, "type": "loss of water"}, {"product": "C[C@@H]1C[C@H](O)[SiH2][C@@H]1C", "barrier": 95.7, "reaction_energy": -14.3, "error": 0.6}, {"product": "C[C@@H]1CC[C@@](C)(O)[SiH2]1", "barrier": 95.8, "reaction_energy": -17.7, "error": 0.6}]}